Calculated barriers (gas phase, no zero-point energy; relative to separate molecules; closed-shell steps only)

reactant: CCSCC(C)(OC)OCO
product: CCSCC(C)OC.O=CO
barrier: 69 ± 1 kcal/mol

reactant: CCSCC(C)(OC)OCO
product: CCSCC(C)=O.COCO
barrier: 74 ± 1 kcal/mol

* * *

reactant: C=CC(Cl)PO.ClCC1=NCC1
product: OP/C(Cl)=C/CC1(CCl)CCN1
barrier: 29 ± 1 kcal/mol

reactant: C=CC(Cl)PO.ClCC1=NCC1
product: C=C[C@@H](Cl)P(O)[C@@]1(CCl)CCN1
barrier: 35 ± 1 kcal/mol

reactant: C=CC(Cl)PO.ClCC1=NCC1
product: C[C@@H]([C@H](Cl)PO)N1CC=C1CCl
barrier: 41 ± 1 kcal/mol

reactant: C=CC(Cl)PO.ClCC1=NCC1
product: C=C[C@@H](Cl)P(O)N1CC[C@H]1CCl
barrier: 63 ± 1 kcal/mol

reactant: C=CC(Cl)PO.ClCC1=NCC1
product: C=CCCl.[O-]P[N+]1=C(CCl)CC1
barrier: 70 ± 1 kcal/mol

* * *

reactant: C=CCC/C(C)=N/NC(C)N
product: C.C=CCC/C(C)=N/N=C\N
barrier: 83 ± 1 kcal/mol

* * *

reactant: O=C=C1SC12CC2=S
product: C=C1SC(=O)C2=C1S2
barrier: 19 ± 1 kcal/mol

reactant: O=C=C1SC12CC2=S
product: O=C1S/C1=C1/CC1=S
barrier: 21 ± 2 kcal/mol

reactant: O=C=C1SC12CC2=S
product: [O-]C1=C2[S+]=C3CC32S1
barrier: 39 ± 1 kcal/mol

* * *

reactant: CSCC(C)(C)C(=O)C=S
product: CC1(C)CSCSC=C1O
barrier: 78 ± 1 kcal/mol

* * *

reactant: C/C=C/SCS.CNSCS
product: CC(CSCS)N(C)SCS
barrier: 48 ± 1 kcal/mol